Easiest reactions found, calculated (gas phase, no zero-point energy; reactants and products apart; closed-shell steps only)

reaction, barrier, reaction energy (kcal/mol)
C=N/N=C1\CCN1C -> C=[NH+][N-]C1=CCN1C | 51.4 ± 0.6 | +35.7 ± 0.6
C=NP1=[O+]CCOC=1[S-] -> C#N.SC1=POCCO1 | 38.3 ± 0.6 | +18.9 ± 0.6
C=NP1=[O+]CCOC=1[S-] -> C/N=P\C(=S)OCC=O | 49.7 ± 0.6 | +27.1 ± 0.6
C=NP1=[O+]CCOC=1[S-] -> C=NP1SC1=O.CC=O | 62.7 ± 0.8 | +17.5 ± 0.6
C=NP1=[O+]CCOC=1[S-] -> C=N/P(=C\[S-])=[O+]\CC=O | 71.5 ± 0.6 | +14.9 ± 0.6
C1=NCNOC1.N#CN=C=CN -> N#C[N-]/C(=C\N)[N+]1=CCONC1 | -3.2 ± 0.8 | -22.6 ± 0.8
C=C(C)C1CCCC/C1=N\C -> C=C(C)C1=C(NC)CCCC1 | 61.9 ± 0.8 | +0.3 ± 0.8
C=C(C)C1CCCC/C1=N\C -> C=C=C.CNC1=CCCCC1 | 62.4 ± 0.8 | +37.9 ± 0.8
C=C(C)C1CCCC/C1=N\C -> C=N[C@]12CCCC[C@@H]1C2(C)C | 92.2 ± 0.8 | +37.9 ± 0.8
CCNCC(=S)C(C)=C(C)C -> CC[NH+]1CC([S-])=C(C)C1(C)C | 23.8 ± 0.8 | +5.5 ± 0.8
CCNCC(=S)C(C)=C(C)C -> C=C(C)[C@]1(C)S[C@H]1CNCC | 56.7 ± 2.1 | +0.8 ± 0.8
CC(Cl)=C=C=O.O[C@H]1C=C[C@H]1P -> C[C@H](Cl)C(=C=O)[C@H]1C=C(O)[C@@H]1P | 28.8 ± 0.8 | -42.1 ± 0.8
CON1C(=O)CC1N -> C=C=O.CO/N=C/N | 51.9 ± 0.6 | +21.5 ± 0.6
B[C@H](F)C(=C)[C@@H](S)Cl -> C=C(CBF)C(S)Cl | 13.4 ± 0.6 | -59.5 ± 0.6
B[C@H](F)C(=C)[C@@H](S)Cl -> B[C@H](F)[C@]1(C)S[C@H]1Cl | 50.5 ± 0.6 | -5.4 ± 0.6
N=CC(O)ON.O=CB(O)CF -> C=O.N=CC(ON)OB(O)CF | 36.4 ± 0.8 | -27.7 ± 0.8
N=CC(O)ON.O=CB(O)CF -> N=CC(O)ONC=O.OBCF | 73.5 ± 0.8 | -8.5 ± 0.8
C[C@H]1OC[C@@](O)(Cl)C1=O -> CC1OCC(=O)C1=O.Cl | 42.0 ± 0.6 | +16.3 ± 0.6
C[C@H]1OC[C@@](O)(Cl)C1=O -> CC1OC=C(O)C1=O.Cl | 49.9 ± 0.6 | +8.5 ± 0.6
C[C@H]1OC[C@@](O)(Cl)C1=O -> C[C@H]1O[C@@H](Cl)[C@@H](O)C1=O | 62.6 ± 0.6 | +0.2 ± 0.6
C[C@H]1OC[C@@](O)(Cl)C1=O -> C=CC(=O)C(O)(Cl)CO | 70.5 ± 0.6 | +5.8 ± 0.6
C[C@H]1OC[C@@](O)(Cl)C1=O -> CC1=C(O)C(O)(Cl)CO1 | 70.9 ± 0.7 | +7.2 ± 0.6
CCC1=NOCPC1 -> C=C(CC)N=O.C=P | 55.0 ± 0.6 | +46.8 ± 0.6
CCC1=NOCPC1 -> C=PC/C(CC)=N\O | 57.3 ± 0.6 | +3.7 ± 0.6
CCC1=NOCPC1 -> C=PCC(CC)N=O | 60.5 ± 0.6 | +24.6 ± 0.6
CCC1=NOCPC1 -> CCC(=N)CPC=O | 66.1 ± 0.6 | -26.3 ± 0.6
NC(S)CO -> [NH3+]C([S-])CO | 29.5 ± 0.4 | +17.3 ± 0.3
NC(S)CO -> N=CCO.S | 39.9 ± 0.3 | +17.2 ± 0.3
NC(S)CO -> NC1CO1.S | 48.6 ± 0.4 | +30.6 ± 0.3
NC(S)CO -> C=C(N)S.O | 78.0 ± 0.3 | +9.5 ± 0.3